Isomers, calculated energies in kcal/mol (gas phase, no zero-point energy; best shapes found; from a machine-learned potential, ±0.6 kcal/mol)

C=C(C(O)=S)N(C)C  0.0
CN1C[C@@]2(O)S[C@@]12C  14.1
C=C1N(C)CC1(O)S  15.9

CC1=CN(P)CC1  0.0
CC1C=[N+]([PH-])CC1  12.6
C[C@@H]1[C@@H]2CN(P)[C@H]12  37.6

CB1C[SiH](C)C=C(C)N1  0.0
C=C1C[SiH](C)CB(C)N1  2.9
CB1C[SiH](C)CC(C)=N1  12.1
C=C=NB(C)C[SiH](C)C  29.9
C=B/N=C(/C)C[SiH](C)C  49.7

FCC1=NCC=CC1  0.0
FC[C@@]12C[C@@H]1CC=N2  8.1
F/C=C1\CC=CCN1  8.4
FC[C@@H]1C=C[C@H]2CN12  20.7
FCC1=[NH+][CH-]C=CC1  21.6
FC[C@@H]1C=C[C@@H]2CN21  22.8

C/C(C=O)=C/N  0.0
C/C(C=N)=C/O  5.1
CC1=COC1N  29.7

CCB1CC(OC)N1  0.0
CCB=NC(C)OC  5.0
CC[BH-]1CC(OC)=[NH+]1  15.2
CC=BNC(C)OC  26.1
C=[B-](CC)/[NH+]=C/OC  28.4

O/C=C1/C=CCC1=S  0.0
O=CC1=C(S)CC=C1  2.9
O=CC1=CCC=C1S  5.2
O=CC1=CC=CC1S  6.4

C/C=C(/Br)SCC  0.0
C=CC(Br)SCC  4.1
CCSC1(Br)CC1  9.2

C/C=C/C=C(/C)SN  0.0
C=C/C=C\C(C)SN  3.3
C/C=C/CC(C)=S=N  21.4

CCC(/C=C1\CS1)=N/C  0.0
CC/C(C#CCS)=N/C  8.2
C=NC(=C=CCS)CC  11.7
CCC(=C=C=CS)NC  16.7